Loss of carbon dioxide, calculated (gas phase, electronic energies; products apart; closed-shell steps only; machine-learned potential)

(reaction energy; kcal/mol)
O=C(O)CC(=S)OCF → C=C(S)OCF.O=C=O: 6.9 ± 0.6
CCC(F)(COC)OC=O → CCC(F)COC.O=C=O: -15.4 ± 0.7
COCOC(=S)CC(=O)O → C=C(S)OCOC.O=C=O: 7.7 ± 0.7
CC(N)(CO)OC(=O)O → CC(N)(O)CO.O=C=O: -0.6 ± 0.6
O=C(O)CC(=S)OCc1cccs1 → CC(=S)OCc1cccs1.O=C=O: -8.0 ± 0.9
CS(=O)COC(=S)CC(=O)O → C=C(S)OCS(C)=O.O=C=O: 7.5 ± 0.8
CSN1[S+]2OC12[O-] → CSN=S.O=C=O: -20.4 ± 2.1
CC(=S)OCC(=O)O → COC(C)=S.O=C=O: -7.7 ± 0.6
C#CCOC(=S)CC(=O)O → C#CCOC(C)=S.O=C=O: -8.2 ± 0.7
CC(C)COC(=S)CC(=O)O → C=C(S)OCC(C)C.O=C=O: 9.5 ± 0.8
C#CCOC(=S)CC(=O)O → C#CCOC(=C)S.O=C=O: 9.2 ± 0.7
N=C(N)NOC=O → N=C(N)N.O=C=O: -57.7 ± 0.5